Addition: 25 computed examples (gas phase, no zero-point energy; relative to separate molecules; closed-shell steps only; ±0.8 kcal/mol)

(reaction energy, barrier; kcal/mol)
CC#N.c1ccoc1 → CC(=N)C1[C]OC=C1: 52, 86
N#CCc1ccco1.c1c[nH]cn1 → N#CCC1=CCC(n2ccnc2)O1: -6, 54
C#N.CSCC#N → CSC=C=NC=N: 18, 44
C#C[C@@H]1O[C@@H]1N.C=C1CC1(O)P → C#C[C@@H]1O[C@@H]1N[C@@]1(C)C[C@]1(O)P: -33, 47
C/C(O)=C(/P)Br.N/C=C(\F)P1NO1 → CC(=O)[C@@](P)(Br)[C@](F)(CN)P1NO1: -20, 42
C=CC(=C)OC.CC#N → C=C=NCC(C=C)OC: 18, 61
CP(C)C.N#CCc1cccs1 → CP(C)CC(=N)Cc1cccs1: -9, 89
Br.N#CCCC#N → N#CCCC(=N)Br: -6, 31
C1=CCC=C1.N#CCCC#N → N#CCCC(=N)C1C=CC=C1: -8, 35
C=CCC#N.c1ccoc1 → C=C(CC#N)C1C=CCO1: -5, 54
N#CCOc1ccccc1.P → N=C(P)COc1ccccc1: -10, 52
C=COC.CC(C)(C)CC#N → COCCCC(C)(C)CC#N: -18, 101
C=CC=C.CSCC#N → C=C=CCC(=N)CSC: 4, 45
C=CO.N#CCCCl → CC(O)N=C=CCCl: 3, 39
C=CC(=C)C.CC(=O)CC#N → C=CC(=C)C/N=C/CC(C)=O: 1, 48
CC(C)CC#N.Oc1ccccc1 → CC(C)C=C=NC1C=CC=C(O)C1: 41, 63
N#CC[SiH3].Nc1ccccc1 → N#C[C@@H]([SiH3])[C@H]1C=C[C@H](N)C=C1: 19, 76
C=CC(=C)OC.N#CCS → C=C(CCN=C=CS)OC: 6, 44
CC(=O)OCC#N.O → CC(O)(O)OCC#N: 2, 43
BC.N#CCC(F)(F)F → CB/N=C\CC(F)(F)F: -41, 6
C1=CCC=C1.CC(=O)NCC#N → CC(=O)NC=C=NC1C=CCC1: 10, 39
N#CCCCO.c1ccncc1 → OCCC=C=NC1C=NC=CC1: 41, 66
N#CCS.Oc1ccccc1 → N=C(CS)C1C=CC=CC1=O: 9, 31
C=CCCC#N.C=CO → C=CCC[C]NCC=O: 29, 56
CC#N.c1ccncc1 → N#CCC1C=CCC=N1: 10, 70